Computed reactant, transition state and product (gas phase, no zero-point energy; ±0.8 kcal/mol)

CC/C(S)=N/C(O)=C=C(O)O → CCC(=S)/N=C(/O)C=C(O)O ([1,5] hydrogen shift)

Start (Å)
C 1.626 -0.582 2.944
C 0.572 -1.066 1.953
C 0.449 -0.193 0.736
S 0.050 1.490 1.110
N 0.631 -0.704 -0.417
C 0.484 -0.016 -1.614
O 1.649 -0.039 -2.306
C -0.626 0.573 -2.052
C -1.955 0.512 -2.025
O -2.707 -0.583 -2.233
O -2.786 1.561 -1.899
H 1.372 0.393 3.357
H 1.704 -1.285 3.771
H 2.602 -0.504 2.467
H 0.809 -2.064 1.593
H -0.403 -1.106 2.443
H -0.067 1.865 -0.175
H 1.478 0.400 -3.145
H -2.110 -1.336 -2.265
H -2.241 2.348 -1.820

Saddle point (Å), 2.4 kcal/mol above the start
C 2.039 -0.719 2.656
C 0.617 -1.168 2.328
C 0.071 -0.417 1.144
S -1.147 0.755 1.500
N 0.604 -0.699 -0.009
C 0.248 -0.082 -1.166
O 1.139 -0.384 -2.143
C -0.776 0.795 -1.366
C -1.649 1.016 -2.362
O -2.207 0.093 -3.162
O -2.217 2.194 -2.639
H 2.059 0.339 2.914
H 2.430 -1.284 3.499
H 2.687 -0.879 1.797
H 0.614 -2.227 2.068
H -0.039 -1.022 3.186
H -1.191 1.130 0.083
H 0.906 0.137 -2.919
H -1.860 -0.767 -2.906
H -1.796 2.852 -2.078

Product (Å), -38.3 kcal/mol from the start
C 1.862 -1.063 2.724
C 0.397 -0.875 2.333
C 0.245 0.224 1.314
S -0.304 1.716 1.723
N 0.739 -0.127 0.083
C 0.187 0.136 -1.044
O 0.928 -0.151 -2.151
C -1.124 0.630 -1.314
C -1.629 0.832 -2.561
O -1.030 0.614 -3.714
O -2.855 1.302 -2.783
H 2.261 -0.142 3.148
H 1.954 -1.852 3.469
H 2.460 -1.332 1.857
H 0.015 -1.801 1.897
H -0.200 -0.623 3.206
H -1.730 0.894 -0.462
H 1.775 -0.484 -1.830
H -0.140 0.276 -3.528
H -3.275 1.486 -1.939

Bond lengths, start to saddle to product (Å; atoms in order): S4–H17 1.34, 1.47, 2.74; C8–H17 2.35, 1.54, 1.08